Loss of ethanol, calculated barrier and reaction energy (gas phase, electronic energies; products apart; closed-shell steps only; ±0.03 eV)

(barrier, reaction energy; eV)
BC(C=C)(OCC)OCCN | BC(=C=C)OCCN.CCO | 3.20 | +1.01
CCOC(N)(CC)CNC | C/C=C(\N)CNC.CCO | 2.36 | +0.80
CCOC(O)(CC)NC | CCC(=O)NC.CCO | 3.31 | -0.17
CCOC(O)(CC)NC | CC/C(O)=N\C.CCO | 2.15 | +0.42
CCON(C)[SiH2]O | C=N[SiH2]O.CCO | 2.44 | -0.65
CCOC(N)(CC)CNC | CCC(=N)CNC.CCO | 2.17 | +0.70